Lowest calculated barriers found (gas phase, electronic energies; relative to separate molecules; products in contact; ±3 kJ/mol)

Reactant: Br.Fc1ccc(-c2ccc[nH]2)cc1
Product: Fc1ccc(C2(Br)CC=CN2)cc1
Barrier: 71 kJ/mol
Reaction energy: +16 kJ/mol

Reactant: Br.Fc1ccc(-c2ccc[nH]2)cc1
Product: Fc1ccc([C@H]2NC=C[C@@H]2Br)cc1
Barrier: 106 kJ/mol
Reaction energy: +27 kJ/mol

Reactant: Br.Fc1ccc(-c2ccc[nH]2)cc1
Product: FC1=CC/C(=C2/NC=CC2Br)C=C1
Barrier: 141 kJ/mol
Reaction energy: +123 kJ/mol

Reactant: Br.Fc1ccc(-c2ccc[nH]2)cc1
Product: FC1=CC=C(c2ccc[nH]2)CC1Br
Barrier: 162 kJ/mol
Reaction energy: +48 kJ/mol

Reactant: Br.Fc1ccc(-c2ccc[nH]2)cc1
Product: F[C@H]1C=CC(c2ccc[nH]2)=C[C@@H]1Br
Barrier: 182 kJ/mol
Reaction energy: +53 kJ/mol

Reactant: Br.Fc1ccc(-c2ccc[nH]2)cc1
Product: Fc1ccc(C2=[NH+]CC=C2)cc1.[Br-]
Barrier: 185 kJ/mol
Reaction energy: -4 kJ/mol

* * *

Reactant: Br.COc1ccc(-c2ccc[nH]2)cc1
Product: COc1ccc(C2=[NH+]CC=C2)cc1.[Br-]
Barrier: 42 kJ/mol
Reaction energy: -13 kJ/mol

Reactant: Br.COc1ccc(-c2ccc[nH]2)cc1
Product: COC1(Br)C=CC(c2ccc[nH]2)=CC1
Barrier: 121 kJ/mol
Reaction energy: +49 kJ/mol

Reactant: Br.COc1ccc(-c2ccc[nH]2)cc1
Product: COC1=C[C@H](Br)[C@@H](c2ccc[nH]2)C=C1
Barrier: 140 kJ/mol
Reaction energy: +50 kJ/mol

* * *

Reactant: Br.c1c[nH]c(C2CO2)c1
Product: OC/C=C1/NC=CC1Br
Barrier: 23 kJ/mol
Reaction energy: -49 kJ/mol

Reactant: Br.c1c[nH]c(C2CO2)c1
Product: C1=CC(C2CO2)=[NH+]C1.[Br-]
Barrier: 61 kJ/mol
Reaction energy: +11 kJ/mol

Reactant: Br.c1c[nH]c(C2CO2)c1
Product: Br[C@H]1CC=C([C@H]2CO2)N1
Barrier: 76 kJ/mol
Reaction energy: +2 kJ/mol

Reactant: Br.c1c[nH]c(C2CO2)c1
Product: Br[C@H]1CC=C([C@@H]2CO2)N1
Barrier: 89 kJ/mol
Reaction energy: -3 kJ/mol

* * *

Reactant: Br.C=Cc1ccc[nH]1
Product: C=CC1=[NH+]CC=C1.[Br-]
Barrier: 53 kJ/mol
Reaction energy: +6 kJ/mol

Reactant: Br.C=Cc1ccc[nH]1
Product: C/C=C1/NC=CC1Br
Barrier: 65 kJ/mol
Reaction energy: +4 kJ/mol

Reactant: Br.C=Cc1ccc[nH]1
Product: BrC/C=C1\CC=CN1
Barrier: 72 kJ/mol
Reaction energy: +7 kJ/mol

Reactant: Br.C=Cc1ccc[nH]1
Product: C=CC1=CCC(Br)N1
Barrier: 93 kJ/mol
Reaction energy: -3 kJ/mol

Reactant: Br.C=Cc1ccc[nH]1
Product: BrCCc1ccc[nH]1
Barrier: 167 kJ/mol
Reaction energy: -77 kJ/mol